Easiest reactions found, calculated (gas phase, no zero-point energy; products apart; closed-shell steps only)

Start: CN1CC(F)(Cl)N1C

| product | reaction energy (eV) | barrier (eV) | kind |
|---|---|---|---|
| CN1C=C(Cl)N1C.F | 0.96 ± 0.02 | 1.99 ± 0.02 | loss of hydrogen fluoride |
| C/N=[N+](\C)[C-](F)CCl | 0.88 ± 0.03 | 2.23 ± 0.02 |  |

Start: CC1=CCC(=C=O)C1O

| product | reaction energy (eV) | barrier (eV) | kind |
|---|---|---|---|
| C/C(C=O)=C/CC=C=O | 0.38 ± 0.02 | 2.54 ± 0.02 |  |
| CC1=CC(=C=O)C=C1.O | 0.00 ± 0.02 | 2.83 ± 0.02 | loss of water |
| CC1=CCC(=O)/C1=C/O | -0.62 ± 0.02 | 2.83 ± 0.09 |  |
| CC1=CCC(C=O)=C1O | -0.91 ± 0.02 | 2.95 ± 0.02 | [1,3] hydrogen shift |
| C[C@@]12CCC(=C=O)[C@@H]1O2 | 0.43 ± 0.02 | 3.09 ± 0.02 |  |

Start: CC[C@@](C)(N)C[C@@H](N)F

| product | reaction energy (eV) | barrier (eV) | kind |
|---|---|---|---|
| CCC(C)(N)/C=C/N.F | 0.81 ± 0.03 | 2.10 ± 0.03 | loss of hydrogen fluoride |
| C.CCC(=N)CC(N)F | 0.62 ± 0.03 | 3.80 ± 0.09 | loss of methane |
| CCC(C)(C)N.N=CF | 0.89 ± 0.03 | 4.65 ± 0.03 |  |
| C.CC/C(N)=C\C(N)F | 0.86 ± 0.03 | 4.76 ± 0.03 | loss of methane |

Start: CN(O)C1CN1C

| product | reaction energy (eV) | barrier (eV) | kind |
|---|---|---|---|
| C=NC1CN1C.O | -0.93 ± 0.02 | 2.59 ± 0.02 | loss of water |
| C=NC(C)N(C)O | -0.69 ± 0.02 | 2.98 ± 0.09 |  |
| C/N=C1\CN1C.O | -0.72 ± 0.02 | 3.02 ± 0.02 | loss of water |